Calculated reaction energies (gas phase, no zero-point energy; products apart; closed-shell steps only; machine-learned potential, ±0.6 kcal/mol)

C=C1CPCC1F

| product | reaction energy (kcal/mol) |
|---|---|
| C=C1C=CPC1.F | 8.8 |
| C[C@]12CP1C[C@H]2F | 4.4 |
| C[C@]12CP1C[C@@H]2F | 7.7 |
| C=CC(=C)CPF | -3.9 |
| C=PCC(=C)CF | 21.5 |

O=[N+]([O-])/C=C/C=[OH+]

| product | reaction energy (kcal/mol) |
|---|---|
| O=[N+](O)C=C=CO | 13.5 |
| O=C/C=C/[N+](=O)O | -0.3 |
| [O-][N+](O)=C=CC=[OH+] | 29.2 |
| O=[N+]1C=CC(O)O1 | -17.4 |

C=CCCPC(=O)O

| product | reaction energy (kcal/mol) |
|---|---|
| CC1CCP1C(=O)O | -7.4 |
| C=CCCP.O=C=O | -5.3 |
| O=C1OCCCCP1 | 0.0 |
| C=CCCP=C(O)O | 20.6 |
| C=CCCP=C=O.O | 22.4 |
| O[C@H]1O[C@@H]2CCP1C2 | -5.7 |
| O=C(O)P1CCCC1 | -24.4 |

Nc1ccc(PCS)cc1

| product | reaction energy (kcal/mol) |
|---|---|
| C=S.NC1=CCC(=P)C=C1 | 59.1 |
| NC1=CC=C2PCSC2C1 | 10.9 |
| C=Pc1ccc(N)cc1.S | 19.8 |
| N=C1C=CC(PCS)=CC1 | 28.1 |